[R]c1ccc[nH]1 with methanethiol (addition): computed barriers against R (gas phase, electronic energies; relative to separate molecules; lowest routes found; machine-learned potential, ±0.7 kcal/mol)

R = 2-furyl: CS.c1c[nH]c(-c2ccco2)c1 → CSC1(c2ccco2)C=CCN1

| R | barrier (kcal/mol) | reaction energy (kcal/mol) |
|---|---|---|
| acetamido | 34.7 | 6.1 |
| methyl | 36.5 | 3.0 |
| silyl | 38.0 | 7.9 |
| 2-thienyl | 38.1 | 7.3 |
| 2-furyl | 38.1 | 8.4 |
| fluoromethyl | 39.3 | 4.0 |
| difluoromethyl | 39.7 | 4.7 |
| cyano | 44.6 | 9.2 |